CC(C)/C=C/CCl with 9 partners: lowest computed barriers found (electronic energies, gas phase; relative to separate molecules; closed-shell steps only; machine-learned potential, ±0.03 eV)

| partner | products | barrier (eV) | reaction energy (eV) |
|---|---|---|---|
| formonitrile oxide | CC(C)[C@@H]1C=NO[C@H]1CCl | 0.57 | -2.05 |
| diazomethane | CC(C)[C@@H]1N=NC[C@H]1CCl | 0.81 | -1.66 |
| vinyl alcohol | CC(C)CC(CCl)CC=O | 1.27 | -1.36 |
| boron trifluoride | CC(C)[C@@H](F)[C@@H](CCl)B(F)F | 1.51 | +0.79 |
| hydrogen sulfide | CC(C)C(S)CCCl | 2.08 | -0.91 |
| hydroxylamine | CC(C)C(CCCl)NO | 2.14 | -0.88 |
| methanol | COC(CCCl)C(C)C | 2.27 | -0.77 |
| silane | CC(C)C([SiH3])CCCl | 2.33 | -1.16 |
| water | CC(C)C(O)CCCl | 2.38 | -0.60 |